Computed reactions and their energies (gas phase, electronic energies; products apart; closed-shell steps only; machine-learned potential, ±0.5 kcal/mol)

reaction, reaction energy (kcal/mol)
O=CCOC1CO1 -> O=CCOCC=O | -16
O=CCOC1CO1 -> O=CCO[C]CO | +34
O=CCOC1CO1 -> CC(=O)OCC=O | -46
O=CCOC1CO1 -> O=C1COC1CO | -13
O=CCOC1CO1 -> C=CO.O=C1CO1 | +7
O=CCOC1CO1 -> O/C=C/OC1CO1 | +9
CC(Cl)C=O -> C=CC=O.Cl | +17
CC(Cl)C=O -> C[C@H]1O[C@@H]1Cl | +19
CC(Cl)C=O -> C[C@H]1O[C@H]1Cl | +20
CC(Cl)C=O -> C=CC(O)Cl | +9
CC(Cl)C=O -> CC=C=O.Cl | +17
CC(Cl)C=O -> C/C(Cl)=C\O | +8
CC(Cl)C=O -> CCC(=O)Cl | -13
CC(Cl)C=O -> O=CCCCl | 0
CC(Cl)C=O -> C=CCl.C=O | +33
CC(Cl)C=O -> C.O=C=CCl | +29
C[C@H](N)[C@@]1(ON)C=N1 -> [CH]/N=C(\ON)C(C)N | +16
C[C@H](N)[C@@]1(ON)C=N1 -> [C-]#[N+][C@@H](ON)[C@H](C)N | -18
C[C@H](N)[C@@]1(ON)C=N1 -> CC=N.NOC1=CN1 | +59
C[C@H](N)[C@@]1(ON)C=N1 -> CC=N.NOC1C=N1 | +22